Computed activation energies (gas phase, electronic energies; from a machine-learned potential, ±0.03 eV)

# CC(F)(F)N1CC1

| product | barrier (eV) |
|---|---|
| C=C(F)N1CC1.F | 2.21 |
| C/C(F)=[N+]1\[CH-]C1.F | 2.51 |
| C/C(F)=N/CCF | 2.81 |
| CC(F)(F)[NH+]1[CH-]C1 | 3.09 |
| C1CN1.C=C(F)F | 3.34 |


# C[C@@H]1N=N[C@](C)(O)SN1

| product | barrier (eV) |
|---|---|
| CC(O)=S.CC=N.N#N | 1.06 |
| CC(=O)SNC(C)N=N | 1.63 |
| C[C@H]1N=[S+][C@@](C)(O)[N-]N1 | 2.05 |
| CC(=O)/N=N\C(C)NS | 2.25 |
| C=CNSC(C)(O)N=N | 2.69 |


# OC1(F)CC/C(=N\S)C1

| product | barrier (eV) |
|---|---|
| F.O=C1CC/C(=N\S)C1 | 1.79 |
| CC/C(CC(=O)F)=N\S | 3.63 |